[R]C=C with hydroxylamine (addition): computed barriers for 6 substituents R (gas phase, no zero-point energy; relative to separate molecules; closed-shell steps only; lowest routes found; machine-learned potential, ±0.5 kcal/mol)

R = mercapto: C=CS.NO → ONCCS

| R | barrier relative to R = H (kcal/mol) | reaction energy (kcal/mol) |
|---|---|---|
| mercapto | -4.8 | -20.8 |
| silyl | -7.8 | -22.2 |
| 4-aminophenyl | -0.3 | -19.8 |
| 4-pyridyl | -7.2 | -19.4 |
| H | 0.0 | -23.3 |
| 4-methylphenyl | -1.1 | -18.9 |
(R = H: 52.3 kcal/mol)